Isomers, calculated energies in kcal/mol (gas phase, electronic energies; best shapes found; machine-learned potential, ±0.6 kcal/mol)

C[C@@]12CNC[C@@H](CO1)C2  0.0
COC1(C)CC=CNC1  14.6
C=N/C=C\CC(C)OC  33.8
C=CCNCC(=C)OC  40.1

CCC#CC(=O)C(F)=S  0.0
CC=C=C=C(O)C(F)=S  5.7
OC(=C=C1CC1)C(F)=S  22.1
CCC1=C=C2OC2(F)S1  70.1

CC(=O)ON1CCN=N1  0.0
C/C=N\N=N\OC(C)=O  4.7
CC1(O)ON2CC=NN21  21.4
C=C(O)ON1CCN=N1  24.5

C=C(C)N=C=S  0.0
S=C1CCC=N1  1.9
C/C=C/N=C=S  2.1
C=CCSC#N  10.1
S=C=NC1CC1  12.9
C=C/C=N\C=S  21.8
S=CN=C1CC1  45.1
SC1=NC12CC2  58.9